NCC1CN1 with 6 partners: lowest calculated barriers found (gas phase, electronic energies; reactants and products apart; closed-shell steps only; ±0.5 kcal/mol)

| partner | products | barrier (kcal/mol) | reaction energy (kcal/mol) |
|---|---|---|---|
| hydrogen cyanide | N=CNCC1CN1 | 49.7 | -16.9 |
| methyl vinyl ether | CO[C@H](C)NC[C@@H]1CN1 | 53.3 | -19.3 |
| silane | NCC1CN1[SiH3].[H][H] | 41.1 | -6.2 |
| methylborane | CB[C@H]1N[C@@H]1CN.[H][H] | 20.6 | -3.3 |
| dimethylamine | CN(C)CC(N)CN | 56.4 | -31.8 |
| water | NCC(N)CO | 57.1 | -25.9 |